[1,6] hydrogen shift, calculated reaction energy (gas phase, no zero-point energy; closed-shell steps only; from a machine-learned potential, ±2 kcal/mol)

reaction energy in kcal/mol
C=C(C)O/C(C)=C/S → CC(C)=[O+]/C(C)=C/[S-]: 29.7
C=C/N=C1/COCO1 → C/C=N\[C-]1COC=[O+]1: 48.9
CN/C=C/C(=O)CSN → CNC/C=C(\[O-])C[S+]=N: 59.8
CO/C=C1/CCCC(N)=C1C → C=[O+][CH-]C1=C(C)C(N)CCC1: 49.0